[R]C=CC#N with methanethiol (addition): computed barriers against R (gas phase, no zero-point energy; relative to separate molecules; lowest routes found; ±2 kJ/mol)

R = methylthio: CS.CS/C=C/C#N → CSC(C=C=N)SC

barrier, kJ/mol
CP(C)/C=C/C#N.CS → CSC(C=C=N)P(C)C: 174
CC/C=C/C#N.CS → CCC(C=C=N)SC: 177
CS.N#C/C=C/CC(=O)O → CSC(C=C=N)CC(=O)O: 180
CS.N#C/C=C/F → CSC(F)C=C=N: 181
CN(C)/C=C/C#N.CS → CSC(C=C=N)N(C)C: 183
CS.CS/C=C/C#N → CSC(C=C=N)SC: 187
C#C/C=C/C#N.CS → C#CC(C=C=N)SC: 193